Calculated reactions, lowest barriers found (gas phase, no zero-point energy; products apart)

reaction, barrier, reaction energy (kcal/mol)
CC1=C(S)N(C)CN(C)C1>>C=C(C)/C(S)=N/C.C=NC  43 ± 1  23 ± 1
CC1=C(S)N(C)CN(C)C1>>C=NCC(C)(C)/C(S)=N/C  80 ± 1  0 ± 1
CC1=C(S)N(C)CN(C)C1>>C/N=C(S)/C(C)=C\N(C)C  87 ± 2  6 ± 1
CC1=C(S)N(C)CN(C)C1>>C/N=C/N(C)C/C(C)=C/S  95 ± 2  2 ± 1
CC1(C)P/C1=C\O>>CC(C)=C(P)C=O  29 ± 2  -13 ± 1
CC=C=C(C)N>>C/C=C/C(C)=N  49 ± 1  -20 ± 1
CC=C=C(C)N>>C/C=C\C(C)=N  53 ± 1  -16 ± 1
CC=C=C(C)N>>C=CC#CC.N  64 ± 1  16 ± 1
CC=C=C(C)N>>C=C/C=C(\C)N  69 ± 1  -16 ± 1
CC=C=C(C)N>>CC#CC(C)=N.[H][H]  71 ± 1  28 ± 1
CC=C=C(C)N>>C=C([NH3+])/[C-]=C\C  76 ± 1  60 ± 1
C=CC(CN)CS>>C/C=C/CN.C=S  41 ± 1  26 ± 1
C=CC(CN)CS>>C[C@H]1SC[C@@H]1CN  52 ± 2  -5 ± 1
C=CC(CN)CS>>C/C=C\CS.C=N  54 ± 1  21 ± 1
C=CC(CN)CS>>C=CC(=C)CN.S  73 ± 1  17 ± 1
C=CC(CN)CS>>C=CCCN.C=S  83 ± 1  27 ± 1
C=CC(CN)CS>>C=CCCS.C=N  105 ± 1  22 ± 1